Computed reactions, easiest found (gas phase, electronic energies; reactants and products apart; closed-shell steps only)

Start: C[C@@H]1CC(=O)[C@@]1(C)C#N
→ C=CC.CC(=C=O)C#N: ΔE 27.4 ± 0.6 kcal/mol, Ea = 49.9 ± 0.6 kcal/mol  (retro-[2+2] cycloaddition)
→ C/C=C(\C)C#N.C=C=O: ΔE 21.3 ± 0.6 kcal/mol, Ea = 55.2 ± 0.6 kcal/mol  (retro-[2+2] cycloaddition)
→ CC1=C=NC(=O)CC1C: ΔE 29.2 ± 0.6 kcal/mol, Ea = 56.3 ± 0.6 kcal/mol  ([1,3] shift of a group)
→ C=CCC(=O)C(C)=C=N: ΔE 18.2 ± 0.6 kcal/mol, Ea = 74.4 ± 0.6 kcal/mol

* * *

Start: N=C(CN)NO.N=CC(O)(F)P
→ C=N.N=C(CN)NO.O=C(F)P: ΔE 9.5 ± 0.8 kcal/mol, Ea = 55.6 ± 0.8 kcal/mol
→ N=CC(O)(F)PNO.N=CCN: ΔE 7.1 ± 0.8 kcal/mol, Ea = 69.8 ± 0.8 kcal/mol

* * *

Start: N=C1C(=C=O)SC1CO
→ N#CC(CO)SC=C=O: ΔE -10.6 ± 0.7 kcal/mol, Ea = 65.7 ± 0.7 kcal/mol
→ N=C1/C(=C\[O-])[S+]2C(O)C12: ΔE 29.8 ± 0.6 kcal/mol, Ea = 69.0 ± 2.1 kcal/mol

* * *

Start: C/C=C1/CB1C.CC1=C(N)OC1
→ CB1C[C@@H]1[C@H](C)NC1=C(C)CO1: ΔE -23.6 ± 0.8 kcal/mol, Ea = 39.4 ± 0.9 kcal/mol  (addition)

* * *

Start: [BH3-]/[O+]=C/C=C
→ BOCC=C: ΔE -36.2 ± 0.3 kcal/mol, Ea = 15.9 ± 0.3 kcal/mol  ([1,3] hydrogen shift)

* * *

Start: C[C@@]1(O)OC[C@H]2N=C21
→ [C-]#[N+]CCOC(C)=O: ΔE -49.0 ± 0.6 kcal/mol, Ea = 34.6 ± 0.6 kcal/mol
→ CC(=O)C1=NC1CO: ΔE -17.8 ± 0.6 kcal/mol, Ea = 36.1 ± 0.6 kcal/mol

* * *

Start: C/C(Cl)=N/C(OCO)=C(/C)N
→ C/C(Cl)=N/C(=O)C(C)N.C=O: ΔE 3.9 ± 0.8 kcal/mol, Ea = 34.9 ± 0.8 kcal/mol  (loss of formaldehyde)
→ C/C=N/C(OC=O)=C(/C)N.Cl: ΔE -3.5 ± 0.8 kcal/mol, Ea = 44.3 ± 0.8 kcal/mol  (loss of hydrogen chloride)
→ C/C(Cl)=N/C(O)=C(/C)N.C=O: ΔE 19.1 ± 0.8 kcal/mol, Ea = 50.0 ± 0.8 kcal/mol  (loss of formaldehyde)
→ C=C(Cl)N/C(OCO)=C(/C)N: ΔE 12.3 ± 0.8 kcal/mol, Ea = 71.4 ± 0.8 kcal/mol  ([1,3] hydrogen shift)

* * *

Start: CS/C=C/F.FC12OCN1O2
→ C[S+]1[CH-]C(F)N2COC2(F)O1: ΔE -33.8 ± 0.8 kcal/mol, Ea = 23.5 ± 2.2 kcal/mol